Computed reactions and their energies (gas phase, electronic energies; reactants and products apart)

Reactant: C[C@H]1[C@H](Cl)C[C@@]1(N)Cl
Product: C[C@@H]1C(=N)C[C@H]1Cl.Cl
Reaction energy: 18 ± 1 kcal/mol

Reactant: C[C@H]1[C@H](Cl)C[C@@]1(N)Cl
Product: CC1=CCC1(N)Cl.Cl
Reaction energy: 23 ± 1 kcal/mol

Reactant: C[C@H]1[C@H](Cl)C[C@@]1(N)Cl
Product: C[C@H]1C=C[C@@]1(N)Cl.Cl
Reaction energy: 26 ± 1 kcal/mol

Reactant: C[C@H]1[C@H](Cl)C[C@@]1(N)Cl
Product: CC1=C(Cl)CC1Cl.N
Reaction energy: 21 ± 1 kcal/mol

Reactant: C[C@H]1[C@H](Cl)C[C@@]1(N)Cl
Product: C[C@H]1C[C@H](Cl)[C@@]1(N)Cl
Reaction energy: 0 ± 1 kcal/mol

Reactant: N[C@]1(S)[C@@H](CS)[C@H]1O
Product: [NH3+][C@]1([S-])[C@@H](CS)[C@H]1O
Reaction energy: 20 ± 1 kcal/mol

Reactant: N[C@]1(S)[C@@H](CS)[C@H]1O
Product: NC(=S)C(O)CCS
Reaction energy: -30 ± 1 kcal/mol

Reactant: N[C@]1(S)[C@@H](CS)[C@H]1O
Product: NC(=S)C([CH-][OH2+])CS
Reaction energy: 47 ± 1 kcal/mol

Reactant: CC(=O)/C(Br)=C1\CO1
Product: CC1=C(Br)C(=O)CO1
Reaction energy: -38 ± 1 kcal/mol

Reactant: CC(=O)/C(Br)=C1\CO1
Product: C=C(O)/C(Br)=C1\CO1
Reaction energy: 12 ± 1 kcal/mol

Reactant: CC(=O)/C(Br)=C1\CO1
Product: Br/C=C1/CO1.C=C=O
Reaction energy: 32 ± 1 kcal/mol

Reactant: C=NC1OCC1(C)C
Product: C=C(C)CO/C=N\C
Reaction energy: -3 ± 1 kcal/mol

Reactant: C=NC1OCC1(C)C
Product: C=NC=C(C)C.C=O
Reaction energy: 12 ± 1 kcal/mol

Reactant: C=NC1OCC1(C)C
Product: C=C(C)C.C=NC=O
Reaction energy: 4 ± 1 kcal/mol

Reactant: C=NC1OCC1(C)C
Product: C=N[C-]1[O+]=CC1(C)C.[H][H]
Reaction energy: 79 ± 2 kcal/mol

Reactant: NC(C=O)C(N)(N)O
Product: N.NC(=O)C(N)C=O
Reaction energy: -4 ± 1 kcal/mol

Reactant: NC(C=O)C(N)(N)O
Product: N=C(N)C(N)C=O.O
Reaction energy: 8 ± 1 kcal/mol

Reactant: NC(C=O)C(N)(N)O
Product: N[C@H]1[C@H](O)OC1(N)N
Reaction energy: 11 ± 1 kcal/mol

Reactant: NC(C=O)C(N)(N)O
Product: N.N=C(O)C(N)C=O
Reaction energy: 9 ± 1 kcal/mol

Reactant: NC(C=O)C(N)(N)O
Product: NC(N)(O)[C@H]1N[C@@H]1O
Reaction energy: 22 ± 1 kcal/mol

Reactant: C=C(Br)/C(C)=C(/C)CO
Product: C=C(C)/C(C)=C(/Br)CO
Reaction energy: -2 ± 1 kcal/mol

Reactant: C=C(Br)/C(C)=C(/C)CO
Product: Br.C#C/C(C)=C(/C)CO
Reaction energy: 29 ± 1 kcal/mol

Reactant: C=C(Br)/C(C)=C(/C)CO
Product: CC1=C(C)C(Br)COC1
Reaction energy: -15 ± 1 kcal/mol

Reactant: C=C(Br)/C(C)=C(/C)CO
Product: C=C(Br)/C(C)=C/C.C=O
Reaction energy: 19 ± 1 kcal/mol

Reactant: O=C=C(F)C1(Cl)CCO1
Product: O=C1OCCC(Cl)=C1F
Reaction energy: -50 ± 1 kcal/mol

Reactant: O=C=C(F)C1(Cl)CCO1
Product: Cl.O=C=C(F)C1=CCO1
Reaction energy: 23 ± 1 kcal/mol

Reactant: O=C=C(F)C1(Cl)CCO1
Product: O=CC/C(Cl)=C(/F)C=O
Reaction energy: -29 ± 1 kcal/mol

Reactant: O=C=C(F)C1(Cl)CCO1
Product: O=C=C(F)C(=O)CCCl
Reaction energy: -26 ± 1 kcal/mol

Reactant: CCC#CN=O.CN1CC1=O
Product: CCC1(C#[N+][O-])CN(C)C1=O
Reaction energy: -83 ± 1 kcal/mol

Reactant: CCC#CN=O.CN1CC1=O
Product: CCC(C#[N+][O-])CN1CC1=O
Reaction energy: -53 ± 1 kcal/mol